Computed reactions and their energies (gas phase, electronic energies; reactants and products apart; closed-shell steps only; ±0.03 eV)

Start: O=C=CNC(=O)CO

| product | reaction energy (eV) |
|---|---|
| O=C1C=NC(CO)O1 | -0.64 |
| O=C1CN=C(CO)O1 | -0.85 |
| O=C=CN/C(O)=C\O | 1.23 |

* * *

Start: CC1OCN(C)CC(=O)S1

| product | reaction energy (eV) |
|---|---|
| CC=O.CN1CSC(=O)C1 | 0.15 |
| C=COCN(C)CC(O)=S | 0.68 |
| CC(=S)OCN(C)CC=O | 0.39 |
| C=NCOC(C)SC(=C)O | 1.07 |
| C=CSC(=O)CN(C)CO | 0.34 |
| C=C(O)SC(C)O/C=N\C | 0.78 |

* * *

Start: NOC/C(O)=N\OCCl

| product | reaction energy (eV) |
|---|---|
| NOCC(=O)NOCCl | -0.28 |
| N.O=C/C(O)=N\OCCl | -1.17 |

* * *

Start: FC1(Cl)CCO1.O=C(O)C[SiH3]

| product | reaction energy (eV) |
|---|---|
| CCC(F)(Cl)O[SiH2]CC(=O)O | -2.89 |
| O=C(O)C[SiH2]OCCC(F)Cl | -2.41 |

* * *

Start: C/C=C(/C)NNP

| product | reaction energy (eV) |
|---|---|
| CCC(C)=N.N=P | -0.18 |
| C/C=C(/C)N.N=P | -0.05 |

* * *

Start: CC(=O)C1=CCOCC1(C)C

| product | reaction energy (eV) |
|---|---|
| C=CC(C(C)=O)C(C)(C)C=O | 0.22 |
| CC(=O)[C@]12CCOC[C@@]1(C)C2 | 0.36 |
| CC(=O)/C(=C/C=O)C(C)(C)C | 0.34 |